Computed reactant, transition state and product (electronic energies, gas phase; from a machine-learned potential, ±0.6 kcal/mol)

C[C@H]1CC(O)(O)[C@@H]1N → C[C@H]1CC(=O)[C@@H]1N.O (loss of water)

Start (Å)
C 0.4 2.0 1.0
C -0.1 0.6 0.8
C -1.4 0.4 -0.0
C -0.7 -0.8 -0.7
O -1.0 -2.0 -0.1
O -0.9 -1.0 -2.1
C 0.7 -0.2 -0.3
N 1.6 -1.2 0.1
H -0.3 2.5 1.7
H 0.4 2.6 0.1
H 1.4 2.0 1.5
H -0.1 -0.0 1.7
H -2.3 0.1 0.5
H -1.6 1.2 -0.7
H -0.1 -2.4 0.1
H -1.6 -1.6 -2.2
H 1.0 0.4 -1.1
H 2.1 -0.9 1.0
H 2.3 -1.4 -0.6

Saddle point (Å), 43.7 kcal/mol above the start
C 0.4 1.9 1.1
C -0.1 0.6 0.7
C -1.4 0.5 -0.1
C -0.7 -0.6 -0.9
O -1.0 -2.0 -0.2
O -1.0 -1.0 -2.1
C 0.6 -0.2 -0.4
N 1.6 -1.2 -0.0
H -0.3 2.4 1.9
H 0.5 2.6 0.3
H 1.4 1.9 1.6
H -0.2 -0.1 1.6
H -2.3 0.2 0.4
H -1.5 1.4 -0.8
H -0.1 -2.3 0.0
H -1.1 -2.1 -1.3
H 1.1 0.6 -1.1
H 2.1 -0.9 0.8
H 2.2 -1.5 -0.8

Product (Å), 4.4 kcal/mol from the start
C 0.3 1.9 1.3
C -0.2 0.6 0.6
C -1.4 0.7 -0.4
C -0.6 -0.2 -1.3
O -0.8 -2.6 0.7
O -0.8 -1.0 -2.2
C 0.7 0.1 -0.6
N 1.5 -1.1 -0.3
H -0.5 2.3 1.9
H 0.5 2.7 0.5
H 1.2 1.7 1.8
H -0.4 -0.2 1.3
H -2.3 0.4 -0.1
H -1.5 1.7 -0.9
H 0.1 -2.3 0.4
H -1.2 -3.0 -0.1
H 1.3 0.9 -1.0
H 2.4 -0.9 0.2
H 1.8 -1.6 -1.2

Bond lengths, start to saddle to product (Å; atoms in order): C4–O5 1.39, 1.62, 3.18; O6–H16 0.96, 1.35, 2.96; O5–H16 2.32, 1.15, 0.96


C/N=C(\CCBr)ONC → C=N.CNC(=O)CCBr

Start (Å)
C -1.9 -2.0 -1.1
N -1.9 -0.7 -0.3
C -0.8 -0.0 -0.3
C 0.5 -0.2 -1.1
C 1.7 -0.7 -0.3
Br 1.3 -2.2 0.9
O -0.9 1.2 0.4
N 0.3 1.9 0.6
C 0.6 1.9 2.0
H -2.2 -1.7 -2.1
H -1.0 -2.5 -1.1
H -2.7 -2.6 -0.6
H 0.7 0.7 -1.6
H 0.3 -1.0 -1.8
H 2.0 0.1 0.4
H 2.5 -1.0 -0.9
H 0.0 2.8 0.3
H -0.3 2.2 2.6
H 1.4 2.6 2.2
H 0.8 0.9 2.3

Saddle point (Å), 26.9 kcal/mol above the start
C -1.5 -1.7 -0.2
N -1.4 -0.2 -0.0
C -0.5 0.4 -0.7
C 0.5 -0.1 -1.6
C 1.9 -0.0 -1.1
Br 2.2 -1.3 0.4
O -0.3 1.7 -0.4
N 0.4 1.7 1.4
C -0.3 0.9 2.2
H -2.0 -1.9 -1.2
H -0.6 -2.2 -0.1
H -2.2 -2.0 0.5
H 0.5 0.5 -2.5
H 0.3 -1.2 -1.9
H 2.1 1.0 -0.7
H 2.7 -0.3 -1.8
H -0.0 2.7 1.4
H -1.0 1.3 2.8
H 0.4 0.1 2.6
H -0.9 0.2 1.4

Product (Å), -43.5 kcal/mol from the start
C -2.1 -1.8 -0.8
N -1.9 -0.5 -0.3
C -0.8 0.3 -0.5
C 0.3 -0.1 -1.4
C 1.6 -0.2 -0.7
Br 1.5 -1.6 0.7
O -0.7 1.4 0.1
N 1.7 2.4 1.6
C 1.5 1.7 2.6
H -2.2 -1.8 -1.9
H -1.3 -2.5 -0.5
H -3.0 -2.2 -0.4
H 0.4 0.6 -2.2
H 0.0 -1.1 -1.9
H 1.8 0.7 -0.1
H 2.4 -0.5 -1.3
H 0.9 2.5 1.0
H 0.5 1.2 2.8
H 2.3 1.5 3.3
H -2.6 -0.1 0.3

Changing bonds at start, saddle and product (Å; atoms numbered as listed): O7–N8 1.43, 1.90, 3.05; C9–H20 1.09, 1.20, 5.00; N2–H20 4.11, 1.54, 1.01


CC1CC2=C(F)COP21 → C=CCC1=C(F)COP1

Start (Å)
C 1.8 1.3 -1.3
C 0.7 0.7 -0.5
C -0.7 0.8 -1.0
C -1.0 -0.6 -0.3
C -1.5 -0.9 0.9
F -2.6 -0.2 1.5
C -0.7 -1.8 1.7
O 0.6 -1.9 1.1
P 0.6 -1.2 -0.4
H 1.8 0.8 -2.3
H 1.7 2.4 -1.5
H 2.8 1.2 -0.9
H 0.8 1.1 0.6
H -0.8 0.7 -2.1
H -1.3 1.6 -0.6
H -1.1 -2.8 1.8
H -0.6 -1.4 2.7

Saddle point (Å), 31.8 kcal/mol above the start
C 1.5 1.0 -1.5
C 1.0 1.7 -0.4
C -0.4 1.4 -0.1
C -0.4 -0.0 0.3
C -1.4 -0.8 0.7
F -2.7 -0.6 0.9
C -0.9 -2.2 1.1
O 0.5 -2.2 1.0
P 1.2 -0.8 0.4
H 1.5 -0.3 -1.3
H 0.8 0.9 -2.4
H 2.5 1.2 -1.8
H 1.7 2.3 0.2
H -1.1 1.7 -0.9
H -0.7 2.0 0.8
H -1.4 -3.0 0.5
H -1.2 -2.4 2.2

Product (Å), -5.2 kcal/mol from the start
C 1.5 2.4 -1.4
C 0.8 1.9 -0.4
C -0.4 1.0 -0.7
C -0.2 -0.3 0.0
C -1.1 -0.8 0.9
F -2.2 -0.3 1.4
C -0.7 -2.2 1.5
O 0.6 -2.5 1.1
P 1.1 -1.5 -0.2
H 0.5 -2.2 -1.3
H 1.3 2.2 -2.4
H 2.3 3.1 -1.2
H 1.0 2.1 0.6
H -0.5 0.8 -1.8
H -1.3 1.4 -0.4
H -1.4 -3.0 1.1
H -0.8 -2.2 2.6

Changing bonds at start, saddle and product (Å; atoms numbered as listed): C1–H10 1.09, 1.31, 4.76; C2–P9 1.92, 2.65, 3.46; P9–H10 3.06, 1.74, 1.43